Easiest reactions found, calculated (gas phase, electronic energies; machine-learned potential)

CC#CC#CC(F)=S
* CC1=C=C=C=C(F)S1, barrier 48.0 ± 0.7 kcal/mol, ΔE 35.5 ± 0.6 kcal/mol  (ring closure (ring of 6))
* CC#CC1=C(F)C1=S, barrier 58.2 ± 0.6 kcal/mol, ΔE 17.7 ± 0.6 kcal/mol
* C=C=C=C=CC(F)=S, barrier 78.6 ± 0.7 kcal/mol, ΔE 5.2 ± 0.6 kcal/mol  ([1,5] hydrogen shift)

---

C/N=C(C)\N=C1/CCCS1
* C=N/C(C)=N\C1CCCS1, barrier 36.7 ± 0.7 kcal/mol, ΔE 9.5 ± 0.7 kcal/mol  ([1,5] hydrogen shift)
* CC1=NC2(CCCS2)N1C, barrier 49.3 ± 0.7 kcal/mol, ΔE 12.2 ± 0.7 kcal/mol  (ring closure (ring of 4))
* C=C(/N=C1\CCCS1)NC, barrier 64.0 ± 0.7 kcal/mol, ΔE 6.9 ± 0.7 kcal/mol  ([1,3] hydrogen shift)
* C=CC/C(S)=N\C(C)=N/C, barrier 80.7 ± 2.1 kcal/mol, ΔE 21.7 ± 0.7 kcal/mol
* CC1=NC2(CCCS2)CN1, barrier 86.7 ± 0.7 kcal/mol, ΔE -15.4 ± 0.7 kcal/mol